Calculated reaction energies (gas phase, electronic energies; relative to separate molecules; machine-learned potential, ±3 kJ/mol)

Start: CC(=O)O.FC(F)(F)C1CS1

| product | reaction energy (kJ/mol) |
|---|---|
| CC(=O)OCC(S)C(F)(F)F | -48 |
| CC(=O)OC(CS)C(F)(F)F | -50 |

---

Start: CC(=O)O.COC(=O)C1CS1

| product | reaction energy (kJ/mol) |
|---|---|
| CO[C@@](O)(OC(C)=O)[C@H]1CS1 | 21 |
| CO[C@@](O)(OC(C)=O)[C@@H]1CS1 | 19 |
| C=C(O)O[C@@](O)(OC)[C@H]1CS1 | 133 |
| CO/C(OC(C)(O)O)=C1/CS1 | 169 |

---

Start: CC(=O)NC1CS1.CC(=O)O

| product | reaction energy (kJ/mol) |
|---|---|
| CC(=O)O[C@@](C)(O)N[C@H]1CS1 | 15 |